Lowest calculated barriers found (gas phase, electronic energies; products apart, ions in contact)

reactant: C=C=C=C(C=C)C=C=O
product: C=CC1=CC(=O)CC#C1
reaction energy: 20 ± 2 kJ/mol
barrier: 148 ± 2 kJ/mol

reactant: C=C=C=C(C=C)C=C=O
product: O=C=CC1=CCCC#C1
reaction energy: 63 ± 2 kJ/mol
barrier: 178 ± 2 kJ/mol


reactant: CCNC(Br)(C=O)CCO
product: CC/[NH+]=C(/C=O)CCO.[Br-]
reaction energy: 23 ± 3 kJ/mol
barrier: 55 ± 3 kJ/mol

reactant: CCNC(Br)(C=O)CCO
product: CC/[NH+]=C(\C=O)CCO.[Br-]
reaction energy: 36 ± 3 kJ/mol
barrier: 80 ± 3 kJ/mol

reactant: CCNC(Br)(C=O)CCO
product: Br.CCN/C(C=O)=C/CO
reaction energy: 78 ± 3 kJ/mol
barrier: 120 ± 3 kJ/mol

reactant: CCNC(Br)(C=O)CCO
product: CCN[C@]1(Br)CCO[C@@H]1O
reaction energy: -27 ± 3 kJ/mol
barrier: 163 ± 3 kJ/mol

reactant: CCNC(Br)(C=O)CCO
product: CC[NH2+]C(Br)([C-]=O)CCO
reaction energy: 238 ± 4 kJ/mol
barrier: 250 ± 3 kJ/mol

reactant: CCNC(Br)(C=O)CCO
product: C=CC(Br)(C=O)NCC.O
reaction energy: 58 ± 3 kJ/mol
barrier: 323 ± 3 kJ/mol

reactant: CCNC(Br)(C=O)CCO
product: C=O.CCNC(C)(Br)C=O
reaction energy: 68 ± 3 kJ/mol
barrier: 411 ± 3 kJ/mol


reactant: C=C1CCC(O)=NO1
product: O=C1CCC(O)=NC1
reaction energy: -202 ± 2 kJ/mol
barrier: 134 ± 9 kJ/mol

reactant: C=C1CCC(O)=NO1
product: C=C1CCC(=O)NO1
reaction energy: -20 ± 2 kJ/mol
barrier: 165 ± 2 kJ/mol

reactant: C=C1CCC(O)=NO1
product: C#CCC/C(O)=N\O
reaction energy: 100 ± 2 kJ/mol
barrier: 330 ± 2 kJ/mol

reactant: C=C1CCC(O)=NO1
product: C=C(O)N=O.C=C=C
reaction energy: 255 ± 2 kJ/mol
barrier: 346 ± 3 kJ/mol


reactant: C[C@H](O)[C@@H](N)SS
product: CC(O)C=N.SS
reaction energy: 93 ± 2 kJ/mol
barrier: 186 ± 2 kJ/mol

reactant: C[C@H](O)[C@@H](N)SS
product: CC=O.NCSS
reaction energy: 73 ± 2 kJ/mol
barrier: 397 ± 2 kJ/mol

reactant: C[C@H](O)[C@@H](N)SS
product: CCO.N=CSS
reaction energy: 96 ± 2 kJ/mol
barrier: 454 ± 2 kJ/mol


reactant: CCC1=NOC1C
product: C/C=C(\CC)N=O
reaction energy: 11 ± 2 kJ/mol
barrier: 154 ± 2 kJ/mol

reactant: CCC1=NOC1C
product: C=C/C(CC)=N\O
reaction energy: -39 ± 2 kJ/mol
barrier: 260 ± 2 kJ/mol


reactant: C=C(C)SC(C)(C)N
product: CC(C)=N.CC(C)=S
reaction energy: 50 ± 2 kJ/mol
barrier: 136 ± 2 kJ/mol

reactant: C=C(C)SC(C)(C)N
product: C=C(C)S.CC(C)=N
reaction energy: 68 ± 2 kJ/mol
barrier: 141 ± 2 kJ/mol

reactant: C=C(C)SC(C)(C)N
product: C=C(C)N.CC(C)=S
reaction energy: 66 ± 2 kJ/mol
barrier: 176 ± 2 kJ/mol

reactant: C=C(C)SC(C)(C)N
product: CC1(C)NC(C)(C)S1
reaction energy: -3 ± 2 kJ/mol
barrier: 291 ± 2 kJ/mol

reactant: C=C(C)SC(C)(C)N
product: C#CC.CC(C)(N)S
reaction energy: 147 ± 2 kJ/mol
barrier: 370 ± 2 kJ/mol


reactant: OC[C@H]1OC[C@](O)(F)O1
product: O=C(F)COC(O)CO
reaction energy: -5 ± 3 kJ/mol
barrier: 185 ± 3 kJ/mol

reactant: OC[C@H]1OC[C@](O)(F)O1
product: COC(CO)OC(=O)F
reaction energy: -5 ± 3 kJ/mol
barrier: 354 ± 3 kJ/mol


reactant: C=NC/C=C1\C(=C)C1C
product: C[C@H]1C2=C1[C@H]1CN1CC2
reaction energy: 40 ± 3 kJ/mol
barrier: 142 ± 3 kJ/mol